Loss of carbon dioxide: 6 computed examples (gas phase, no zero-point energy; closed-shell steps only; machine-learned potential)

(barrier; eV)
C=C(C)OC(=O)O>>CC(C)=O.O=C=O  1.36 ± 0.01
C/C=C/C(S)(CF)C(=O)O>>CC/C=C(\S)CF.O=C=O  2.23 ± 0.03
C=C(C(=O)O)[C@]12C[C@H]1N=C2F>>C=C[C@]12C[C@H]1N=C2F.O=C=O  3.23 ± 0.03
O=C(O)CCCCC(=O)O>>CCCCC(=O)O.O=C=O  3.33 ± 0.02
CC(=O)CCCCC(=O)O>>CCCCC(C)=O.O=C=O  3.42 ± 0.02
N#Cc1ccc(CCC(=O)O)cc1>>CCc1ccc(C#N)cc1.O=C=O  3.47 ± 0.04